Loss of hydrogen fluoride, calculated (electronic energies, gas phase; products apart; closed-shell steps only; ±0.03 eV)

barrier, reaction energy in eV
CC#CC(N)F | C=C=C=CN.F | 2.35 | 1.00
C=C(/C=C/F)CN | C#CC(=C)CN.F | 3.41 | 1.07
C=C/C=C/C(F)(F)F | C=CC=C=C(F)F.F | 3.73 | 2.08
C=CC(CCl)OC(=O)CCF | C=CC(=O)OC(C=C)CCl.F | 2.60 | 0.53
C=C(/C=C/C(F)(F)F)OC | C=C(C=C=C(F)F)OC.F | 3.78 | 2.12
CC(C)(F)NOCBr | CC(C)=NOCBr.F | 1.90 | 0.22
C=C(F)/C=C/OC(F)(F)F | C#C/C=C/OC(F)(F)F.F | 3.37 | 1.23
C[C@](F)(C=N)[C@H](N)CN | C=C(C=N)C(N)CN.F | 2.62 | 0.56
C=C([C@H]1OC1=N)[C@@](C)(N)F | C=C(C(C)=N)C1OC1=N.F | 1.77 | 0.57
N[C@]1(O)N[C@H](Cl)[C@]1(O)F | F.N[C@]1(O)N[C@H](Cl)C1=O | 2.16 | 0.57
CN(P)/C(CF)=C(/O)CCl | C=C(C(=O)CCl)N(C)P.F | 1.48 | 0.10
C=CC(OC(=O)CC(F)F)SC | C=CC(OC(=O)/C=C/F)SC.F | 2.82 | 0.87
CC1(F)CNSS1 | CC(=S)CN=S.F | 1.86 | 1.98
CC(C)(C)[C@H]1N[C@@]1(C)F | CC1=NC1C(C)(C)C.F | 2.41 | 0.77
CC(=O)[SiH](CCN)C(C)(C)F | CC(=O)[Si](CCN)=C(C)C.F | 3.10 | 1.22